Isomers, calculated energies in kJ/mol (gas phase, electronic energies; best shapes found; machine-learned potential, ±3 kJ/mol)

CB([SiH3])Cc1n[nH]c(=N)o1  0
CB([SiH3])CC(=O)NNC#N  47
CB([SiH3])C/C(O)=N/NC#N  75

C/C=C/C(C)=C=C=N  0
CC1=[NH+][C-]=C2[C@H]1[C@H]2C  182
CC1=C2[C]N[C@@H](C)[C@H]12  206